Calculated reaction path (electronic energies, gas phase; from a machine-learned potential, ±0.6 kcal/mol)

COC(Br)/C(C)=N/N → C/C(C=O)=N\N.CBr (loss of bromomethane)

Start (Å)
C 1.072 -2.611 -0.676
O 0.838 -1.372 -0.023
C -0.040 -0.557 -0.678
Br 0.808 0.181 -2.358
C -0.414 0.602 0.174
C 0.653 1.420 0.829
N -1.673 0.803 0.280
N -2.068 1.838 1.098
H 0.130 -3.135 -0.849
H 1.701 -3.194 -0.012
H 1.580 -2.448 -1.626
H -0.919 -1.073 -1.057
H 0.652 2.441 0.443
H 1.633 0.990 0.644
H 0.480 1.463 1.905
H -1.435 2.629 1.108
H -2.999 2.119 0.841

Saddle point (Å), 64.1 kcal/mol above the start
C 1.177 -2.660 -1.590
O 0.957 -1.073 -0.275
C -0.159 -0.558 -0.211
Br 0.074 -0.753 -3.186
C -0.418 0.618 0.598
C 0.674 1.335 1.317
N -1.668 0.960 0.598
N -2.021 2.015 1.335
H 0.381 -3.062 -2.190
H 1.321 -3.089 -0.612
H 2.053 -2.325 -2.118
H -1.004 -0.955 -0.776
H 0.777 2.357 0.943
H 1.618 0.822 1.161
H 0.468 1.384 2.387
H -1.315 2.697 1.576
H -2.921 2.381 1.085

Product (Å), -0.1 kcal/mol from the start
C 1.271 -2.301 -2.798
O 0.884 -1.283 0.317
C -0.208 -0.754 0.322
Br 0.144 -0.827 -3.361
C -0.492 0.516 1.005
C 0.581 1.238 1.747
N -1.718 0.902 0.895
N -2.070 2.034 1.543
H 0.739 -3.217 -3.025
H 1.433 -2.189 -1.734
H 2.193 -2.236 -3.360
H -1.076 -1.193 -0.193
H 0.753 2.231 1.321
H 1.508 0.675 1.686
H 0.305 1.366 2.795
H -1.337 2.710 1.716
H -2.913 2.427 1.166

Changing bonds at start, saddle and product (Å; atoms numbered as listed): C1-O2 1.42, 2.07, 3.30; C3-Br4 2.02, 2.99, 3.70; C1-Br4 3.27, 2.72, 1.94